Isomers, calculated energies in kcal/mol (electronic energies, gas phase; best shapes found; ±0.5 kcal/mol)

Cc1ccc([C+](C)C)cc1  0
C=C1C=CC(=C(C)C)[CH+]C1  35
C[C+]1C=C[C@]23[C@@H]1[C@H]2C3(C)C  58